Computed reactions, easiest found (gas phase, electronic energies; reactants and products apart; machine-learned potential, ±3 kJ/mol)

From CNC.CSC1CO1

| product | reaction energy (kJ/mol) | barrier (kJ/mol) | kind |
|---|---|---|---|
| CSC(CO)N(C)C | -146 | 160 |  |
| CSC(O)CN(C)C | -140 | 175 |  |


From CC#CC1CO1.CNC

| product | reaction energy (kJ/mol) | barrier (kJ/mol) | kind |
|---|---|---|---|
| CC#CC(O)CN(C)C | -145 | 188 |  |


From CBC.OB(O)C1CO1

| product | reaction energy (kJ/mol) | barrier (kJ/mol) | kind |
|---|---|---|---|
| CB(C)C1(B(O)O)CO1.[H][H] | 4 | 119 |  |
| CB(C)[C@H]1O[C@@H]1B(O)O.[H][H] | -4 | 130 |  |
| C=CB(O)O.CB(C)O | -270 | 155 |  |